Computed barriers for different R in [R]C(=O)CC(=O)C(F)F ([1,3] hydrogen shift) (electronic energies, gas phase; closed-shell steps only; lowest routes found; ±0.8 kcal/mol)

R = methoxymethyl: COCC(=O)CC(=O)C(F)F → COC/C(O)=C/C(=O)C(F)F

barrier, kcal/mol
CS(=O)C(=O)CC(=O)C(F)F → CS(=O)/C(O)=C/C(=O)C(F)F: 67.3
O=C(CCO)CC(=O)C(F)F → O=C(/C=C(\O)CCO)C(F)F: 61.4
O=CCC(=O)C(F)F → O=C(/C=C/O)C(F)F: 59.8
COCC(=O)CC(=O)C(F)F → COC/C(O)=C/C(=O)C(F)F: 59.5
C=CCC(=O)CC(=O)C(F)F → C=CC/C(O)=C/C(=O)C(F)F: 58.3